Retro-[4+2] cycloaddition, calculated barrier and reaction energy (electronic energies, gas phase; products apart; closed-shell steps only; ±3 kJ/mol)

barrier, reaction energy in kJ/mol
CC1=C=CCCS1>>C=CC#CC.C=S  161  +110
CN1COC=C(Cl)C1Cl>>C=NC.O=C/C(Cl)=C/Cl  161  +109
CCC1=COCNC1(C)O>>C=N.CC/C(C=O)=C(\C)O  181  +104
C=C(C)C1=CCSC(=S)C1>>C=CC(=C)C(=C)C.S=C=S  187  +71
P[C@@H]1OCN=C[C@@H]1Cl>>C=N/C=C/Cl.O=CP  217  +127
N#CC1=CSCCN1>>C=C.N#CC(=N)C=S  238  +184